Addition, calculated (gas phase, no zero-point energy; relative to separate molecules; closed-shell steps only; ±0.03 eV)

(barrier, reaction energy; eV)
C=P.NC(=O)CS(=O)(=O)Cl>>CPNC(=O)CS(=O)(=O)Cl  1.94  -1.40
C=COC(=O)F.OC1=CN1CBr>>C=COC([O-])(F)[N+]1(CBr)C=C1O  -0.07  -0.11
C1=CCC=C1.CC(=O)NCS(=O)(=O)Cl>>CC(=O)N[C@@H]([C@H]1C=CCC1)S(=O)(=O)Cl  2.05  -0.97
C#CN=C=S.N=CC(N)Cl>>C=C(N=C=S)N/C=C(/N)Cl  1.64  -1.73
B.N#CCS(=O)(=O)Cl>>BO[SH](=O)(Cl)CC#N  0.85  -0.38
C=CC=C.N#CCCS(=O)(=O)Cl>>C/C=C\CC(CC#N)S(=O)(=O)Cl  2.39  -1.06